Loss of carbon dioxide, calculated barrier (gas phase, electronic energies; closed-shell steps only; machine-learned potential)

barrier in kcal/mol
C=CN(OC)C(=O)O>>C/C=N\OC.O=C=O  46.7 ± 0.6
O=C1ONCS1>>N=CS.O=C=O  47.6 ± 2.1
C=C(S)C(=O)O>>C=CS.O=C=O  72.6 ± 0.4
O=C(O)[C@@H]1CC[C@H]2C[C@@H]1O2>>C1C[C@@H]2C[C@H](C1)O2.O=C=O  79.5 ± 0.4
C=CN(OC)C(=O)O>>C=CNOC.O=C=O  44.6 ± 0.6
O=C1ONCS1>>C1NS1.O=C=O  55.8 ± 2.0